Isomers by computed energy, kJ/mol (gas phase, no zero-point energy; best shapes found; machine-learned potential, ±2 kJ/mol)

CC(=O)C[Si](C)(O)Cl < C=C(C)O[SiH](O)CCl < CC(=O)C[SiH](O)CCl < C/C(O)=C/[SiH](O)CCl < C=C(O)C[SiH](O)CCl
0, 151, 194, 226, 252

C[SiH](N)SC(C)(Cl)Cl < C[SiH](SN)C(C)(Cl)Cl < C[Si-](S[NH3+])C(C)(Cl)Cl
0, 110, 292

C=N/C(=C\NC)CF < C/N=C/C(=C\F)NC ≈ C/N=C/C(CF)=N\C
0, 12, 12

CCC1C=C(C)CCO1 < CC/C=C/C(C)CC=O < C=C/C(C)=C\C(O)CC < C[C@H]1[C@@H]2OCC[C@@H](C)[C@H]12
0, 23, 46, 58